Isomers by computed energy, kcal/mol (gas phase, electronic energies; best shapes found; machine-learned potential, ±0.6 kcal/mol)

isomer,energy
C[C@]1(N)CN[C@@H](N)O1,0.0
CC(N)(O)C/N=C/N,0.6
CC(N)(O)CNC=N,4.2
CC(=N)CNC(N)O,7.5